Calculated barriers (electronic energies, gas phase; machine-learned potential)

{"reactant": "CC(=O)C(C)=C=C1CC1", "reactions_kj_mol": [{"product": "CC1=C(C)OCCC#C1", "barrier": 221, "error": 8, "type": "[1,5] shift of a group"}, {"product": "C=C(C#CCC)C(C)=O", "barrier": 258, "error": 2}, {"product": "C=C(O)C(C)=C=C1CC1", "barrier": 287, "error": 2, "type": "[1,3] hydrogen shift"}]}